Calculated reaction energies (electronic energies, gas phase; products apart; closed-shell steps only)

{
  "reactant": "C=CCC(F)Cc1ccc(C)cc1",
  "reactions_kcal_mol": [
    {
      "product": "CC1=C[C@H]2C[C@@H]3C[C@@H](F)CC2=C[C@H]13",
      "reaction_energy": 35,
      "error": 1
    },
    {
      "product": "C=C/C=C/Cc1ccc(C)cc1.F",
      "reaction_energy": 11,
      "error": 1,
      "type": "loss of hydrogen fluoride"
    }
  ]
}

* * *

{
  "reactant": "C=C1CCN=C1B(C)C",
  "reactions_kcal_mol": [
    {
      "product": "C=[B-](C)C1=[NH+]CCC1=C",
      "reaction_energy": 19,
      "error": 1,
      "type": "[1,4] hydrogen shift"
    },
    {
      "product": "C=C1CC=[NH+]C1=[B-](C)C",
      "reaction_energy": 13,
      "error": 1,
      "type": "[1,2] hydrogen shift"
    },
    {
      "product": "CB(C)C1=C(C)CC=N1",
      "reaction_energy": -5,
      "error": 1,
      "type": "[1,5] hydrogen shift"
    },
    {
      "product": "C.C=C1CC=[N+]2[B-](C)=C12",
      "reaction_energy": 45,
      "error": 1,
      "type": "loss of methane"
    },
    {
      "product": "C=C=C(/N=C\\C)B(C)C",
      "reaction_energy": 28,
      "error": 1
    }
  ]
}

* * *

{
  "reactant": "O=C(Cc1ccc(Cl)cc1)O/N=C\\Cl",
  "reactions_kcal_mol": [
    {
      "product": "O=C=Cc1ccc(Cl)cc1.[O-]/[NH+]=C\\Cl",
      "reaction_energy": 45,
      "error": 1
    }
  ]
}

* * *

{
  "reactant": "CCSC(C)N=S",
  "reactions_kcal_mol": [
    {
      "product": "C/C=N/S.CC=S",
      "reaction_energy": 6,
      "error": 2
    },
    {
      "product": "C/C=N/SSCC",
      "reaction_energy": -27,
      "error": 2,
      "type": "[1,3] shift of a group"
    },
    {
      "product": "CCS/C(C)=N/S",
      "reaction_energy": -23,
      "error": 2,
      "type": "[1,3] hydrogen shift"
    },
    {
      "product": "CCS/C=N/SC",
      "reaction_energy": -16,
      "error": 2,
      "type": "[1,3] shift of a group"
    }
  ]
}

* * *

{
  "reactant": "CN(C)CCF",
  "reactions_kcal_mol": [
    {
      "product": "C=CN(C)C.F",
      "reaction_energy": 7,
      "error": 1,
      "type": "loss of hydrogen fluoride"
    },
    {
      "product": "C[NH+](C)C[CH-]F",
      "reaction_energy": 64,
      "error": 1,
      "type": "[1,3] hydrogen shift"
    }
  ]
}

* * *

{
  "reactant": "NCC(F)Cc1ccncc1",
  "reactions_kcal_mol": [
    {
      "product": "F.N/C=C/Cc1ccncc1",
      "reaction_energy": 11,
      "error": 1,
      "type": "loss of hydrogen fluoride"
    },
    {
      "product": "[NH3+]C[C-](F)Cc1ccncc1",
      "reaction_energy": 69,
      "error": 1,
      "type": "[1,3] hydrogen shift"
    },
    {
      "product": "F[C@H]1CN[C@H]2C=NC=C[C@@H]2C1",
      "reaction_energy": 19,
      "error": 1
    }
  ]
}